Calculated reactions, lowest barriers found (gas phase, no zero-point energy; relative to separate molecules; closed-shell steps only; machine-learned potential, ±0.04 eV)

C/N=C/NOC.C=CC(N)CF
* C=N[C@H](CC[C@@H](N)CF)NOC, barrier 1.84 eV   energy change -0.74 eV  (addition)
* C=C[C@H](CF)N[C@@H](NC)NOC, barrier 2.18 eV   energy change -0.45 eV  (addition)
* C/N=C/N(OC)[C@H](C)[C@@H](N)CF, barrier 2.69 eV   energy change -1.05 eV  (addition)